Calculated reactions (gas phase, electronic energies; reactants and products apart; closed-shell steps only)

C/[CH:1]=[CH:2]\C(=O)F.NN/[C:4](Cl)=N/[CH3:3] → C[CH2:1][C@@H:2](C(=O)F)[C@@:4](Cl)(N=[CH2:3])NN (addition): broken C3–H5; formed C1–H5, C2–C4; barrier 37 ± 1 kcal/mol   ΔE -10 ± 1 kcal/mol

C/C=C\[C:1](F)=[O:2].C/[N:3]=C(\Cl)[NH:4]N → C/C=C\[C:1](F)([OH:2])[N:3](C)/C(Cl)=[N:4]\N (addition): broken N4–H5; formed C1–N3, O2–H5; barrier 40 ± 1 kcal/mol   ΔE 4 ± 1 kcal/mol

C/[CH:1]=[CH:2]\C(=O)F.C/[N:3]=C(\Cl)[NH:4]N → C[CH:1]([CH2:2]C(=O)F)[N:3](C)/C(Cl)=[N:4]\N (addition): broken N4–H5; formed C1–N3, C2–H5; barrier 42 ± 1 kcal/mol   ΔE -15 ± 1 kcal/mol

C/[CH:1]=[CH:2]\C(=O)F.NN/C(Cl)=N/[CH3:3] → C[CH:1]([CH2:2]C(=O)F)[CH2:3]/N=C(\Cl)NN (addition): broken C3–H4; formed C1–C3, C2–H4; barrier 73 ± 1 kcal/mol   ΔE -25 ± 1 kcal/mol

CCC[CH:2](/C(N)=[CH:1]/C)[C:3](=O)[OH:4] → CCC/[CH:2]=C(/N)[CH2:1]C.O=[C:3]=[O:4] (loss of carbon dioxide): broken C2–C3, O4–H5; formed C1–H5; barrier 28 ± 1 kcal/mol   ΔE -1 ± 1 kcal/mol

C/C=C(\[NH2:1])[CH:2](CCC)C(=O)O → C/C=C([NH3+:1])/[C:2](CCC)=C(/[O-])O ([1,3] hydrogen shift): broken C2–H3; formed N1–H3; barrier 63 ± 1 kcal/mol   ΔE 42 ± 1 kcal/mol

CCCC(C(=O)O)/C(=[CH:1]/C)[NH2:2] → CCCC(C(=O)O)C([CH2:1]C)=[NH:2] ([1,3] hydrogen shift): broken N2–H3; formed C1–H3; barrier 72 ± 1 kcal/mol   ΔE 1 ± 1 kcal/mol

C/C=C(\N)[CH:1](CCC)[C:2](=O)[OH:3] → C/C=C(\N)[CH2:1]CCC.O=[C:2]=[O:3] (loss of carbon dioxide): broken C1–C2, O3–H4; formed C1–H4; barrier 75 ± 1 kcal/mol   ΔE -2 ± 1 kcal/mol

N/C=C(/C[NH2:1])C[C:2](=O)[Cl:3] → N/C=C1/C[NH:1][C:2](=O)C1.[ClH:3] (loss of hydrogen chloride): broken N1–H4, C2–Cl3; formed N1–C2, Cl3–H4; barrier 12 ± 1 kcal/mol   ΔE -5 ± 1 kcal/mol

NC/C(=C/[NH2:1])C[C:2](Cl)=[O:3] → NCC1=C[NH:1][C:2](Cl)([OH:3])C1 (rearrangement): broken N1–H4; formed N1–C2, O3–H4; barrier 39 ± 1 kcal/mol   ΔE 3 ± 1 kcal/mol

NC/C(=C/[NH2:1])[CH2:2][C:3](Cl)=[O:4] → NC/C(C=[NH:1])=[CH:2]/[CH:3](Cl)[OH:4] (rearrangement): broken N1–H5, C2–H6; formed C3–H6, O4–H5; barrier 52 ± 1 kcal/mol   ΔE 18 ± 1 kcal/mol

NC/C(=C/[NH2:1])[CH2:2][C:3](=O)Cl → NCC(C=[NH:1])=[CH2:2].O=[CH:3]Cl (fragmentation): broken N1–H4, C2–C3; formed C3–H4; barrier 73 ± 1 kcal/mol   ΔE 28 ± 1 kcal/mol

N/C=C(/CN)[CH2:1]C(Cl)=[O:2] → N/C=C(CN)\[CH:1]=C(/Cl)[OH:2] ([1,3] hydrogen shift): broken C1–H3; formed O2–H3; barrier 77 ± 1 kcal/mol   ΔE 20 ± 1 kcal/mol

C[C@H:3]([C@@H:2](S)C#[CH:1])[NH:4]C → C/[CH:3]=[N:4]/C.S[CH:2]=C=[CH2:1] (fragmentation): broken C2–C3, N4–H5; formed C1–H5; barrier 44 ± 1 kcal/mol   ΔE 14 ± 1 kcal/mol

CN[C@@H:3]([C@@H:2](S)C#[CH:1])[CH3:4] → CN[CH:3]=[CH2:4].S[CH:2]=C=[CH2:1] (fragmentation): broken C2–C3, C4–H5; formed C1–H5; barrier 54 ± 1 kcal/mol   ΔE 18 ± 1 kcal/mol

CN[C@H](C)[C@H:2](C#[CH:1])[SH:3] → CNC(C)[CH:2]=C=[CH:1][SH:3] ([1,3] shift of a group): broken C2–S3; formed C1–S3; barrier 56 ± 1 kcal/mol   ΔE -2 ± 1 kcal/mol

CN[C@H](C)[C@H]([C:2]#[CH:1])[SH:3] → CN[C@H](C)[C@@H]1[C:2](=[CH2:1])[S:3]1 (rearrangement): broken S3–H4; formed C1–H4, C2–S3; barrier 63 ± 1 kcal/mol   ΔE -12 ± 1 kcal/mol

C[C@H]([C@H]([C:2]#[CH:1])[SH:3])[NH:4]C → CC1C2[C-:2]([CH2:1][N:4]1C)[SH+:3]2 (rearrangement): broken N4–H5; formed C1–N4, C1–H5, C2–S3; barrier 75 ± 2 kcal/mol   ΔE 27 ± 1 kcal/mol

CN[C@@H]([C@H]([C:2]#[CH:1])[SH:3])[CH3:4] → CNC1C2[C-:2]([CH2:1][CH2:4]1)[SH+:3]2 (rearrangement): broken C4–H5; formed C1–C4, C1–H5, C2–S3; barrier 78 ± 2 kcal/mol   ΔE 26 ± 1 kcal/mol

CC(/C(=C\[CH3:1])N([SiH3])CN)=[C:2]=S → C/C(=C(/C=[CH2:1])N([SiH3])CN)[CH:2]=S ([1,5] hydrogen shift): broken C1–H3; formed C2–H3; barrier 34 ± 1 kcal/mol   ΔE -4 ± 1 kcal/mol

CC(=C=S)/C(=[CH:1]\C)[N:2]([SiH3])[CH2:3][NH2:4] → CC(=C=S)/C([CH2:1]C)=[N:2]\[SiH3].[CH2:3]=[NH:4] (fragmentation): broken N2–C3, N4–H5; formed C1–H5; barrier 48 ± 1 kcal/mol   ΔE 20 ± 1 kcal/mol

C/[CH:1]=C(\C([CH3:2])=[C:3]=S)N([SiH3])CN → C[CH2:1]/C(=C1\[CH2:2][C:3]1=S)N([SiH3])CN (rearrangement): broken C2–H4; formed C1–H4, C2–C3; barrier 63 ± 1 kcal/mol   ΔE 15 ± 1 kcal/mol

C[C@H]1C(=N)[C@H:1](C)C[NH:2]1 → CC1C([NH-])=[C:1](C)C[NH2+:2]1 (hydrogen shift): broken C1–H3; formed N2–H3; barrier 61 ± 1 kcal/mol   ΔE 46 ± 1 kcal/mol

C[C@H]1C[NH:1][C@H:2](C)[C:3]1=N → CC(C/[N:1]=[CH:2]/C)[CH:3]=N (rearrangement): broken N1–H4, C2–C3; formed C3–H4; barrier 85 ± 2 kcal/mol   ΔE 13 ± 1 kcal/mol

C[C@@H]1C[NH:1][C@@H:2]([CH3:3])C1=N → CC(C[NH2:1])C(=N)[CH:2]=[CH2:3] (rearrangement): broken N1–C2, C3–H4; formed N1–H4; barrier 87 ± 1 kcal/mol   ΔE 14 ± 1 kcal/mol

C[C@@H]1NC[C@@H:1](C)[C:2]1=[NH:3] → CC(NC[CH2:1]C)[C:2]#[N:3] (rearrangement): broken C1–C2, N3–H4; formed C1–H4; barrier 97 ± 1 kcal/mol   ΔE 1 ± 1 kcal/mol

C[C@@H]1C(=N)[C@@H:1](C)[CH2:2][NH:3]1 → CC(C(=N)[CH2:1]C)[N:3]=[CH2:2] (rearrangement): broken C1–C2, N3–H4; formed C1–H4; barrier 114 ± 1 kcal/mol   ΔE 14 ± 1 kcal/mol

C[C@@H]1C[NH:1][C@@H:2]([CH3:3])C1=N → CC1C[NH:1][CH2:3][CH2:2]C1=N (rearrangement): broken N1–C2, C3–H4; formed N1–C3, C2–H4; barrier 120 ± 1 kcal/mol   ΔE -2 ± 1 kcal/mol